Computed reactant, transition state and product (gas phase, electronic energies; ±1.4 kcal/mol)

C[C@H]1C=N[Si@@H](C)N=C1O → C[C@H]1C=N[Si@@H](C)NC1=O ([1,3] hydrogen shift)

19
reactant, positions in Å
C 1.07 1.58 -1.39
C 0.94 1.14 0.07
C -0.45 1.50 0.57
N -1.36 0.73 1.01
Si -1.05 -0.98 1.13
C -2.24 -1.92 0.06
N 0.58 -1.28 0.63
C 1.29 -0.32 0.23
O 2.58 -0.53 -0.13
H 0.79 2.62 -1.49
H 2.10 1.45 -1.73
H 0.42 0.98 -2.03
H 1.66 1.71 0.66
H -0.66 2.57 0.49
H -1.20 -1.37 2.54
H -2.15 -1.60 -0.98
H -3.27 -1.75 0.38
H -2.03 -2.99 0.11
H 2.74 -1.47 -0.01

19
transition state, 31.6 kcal/mol above the reactant
C 1.09 1.69 -1.41
C 0.96 1.22 0.05
C -0.45 1.49 0.55
N -1.30 0.66 0.98
Si -0.97 -1.04 1.11
C -2.15 -2.00 0.06
N 0.67 -1.23 0.58
C 1.39 -0.20 0.18
O 2.57 -0.60 -0.13
H 0.80 2.73 -1.50
H 2.12 1.57 -1.75
H 0.44 1.09 -2.05
H 1.65 1.82 0.66
H -0.72 2.55 0.49
H -1.10 -1.43 2.53
H -2.08 -1.68 -0.98
H -3.17 -1.85 0.40
H -1.92 -3.06 0.10
H 1.91 -1.66 0.26

19
product, -10.8 kcal/mol relative to the reactant
C 1.06 1.70 -1.42
C 0.98 1.24 0.04
C -0.41 1.49 0.56
N -1.27 0.66 0.99
Si -0.93 -1.02 1.09
C -2.08 -2.00 0.03
N 0.72 -1.18 0.55
C 1.55 -0.17 0.15
O 2.71 -0.36 -0.16
H 0.75 2.74 -1.51
H 2.08 1.60 -1.78
H 0.41 1.09 -2.05
H 1.66 1.87 0.62
H -0.69 2.55 0.53
H -1.03 -1.46 2.49
H -2.01 -1.68 -1.01
H -3.11 -1.86 0.36
H -1.85 -3.06 0.07
H 1.22 -2.06 0.56

Bond lengths, start to saddle to product (Å; atoms in order): O9–H19 0.97, 1.31, 2.37; N7–H19 2.26, 1.35, 1.01


C=C1CN=C1N(O)C(C)N=S → C=C=C(N=C)N(O)C(C)N=S (ring opening)

20
reactant, positions in Å
C -0.43 -3.08 0.39
C 0.33 -2.00 0.55
C 1.74 -1.68 1.02
N 1.46 -0.24 0.67
C 0.26 -0.56 0.30
N -0.78 0.25 -0.12
O -1.56 -0.49 -1.05
C -0.43 1.54 -0.71
C 0.16 2.48 0.34
N -1.70 2.12 -1.15
S -1.64 3.15 -2.32
H -1.43 -2.99 -0.03
H -0.07 -4.06 0.67
H 1.93 -1.82 2.08
H 2.55 -2.10 0.43
H -2.46 -0.21 -0.83
H 0.25 1.42 -1.56
H 1.08 2.05 0.74
H -0.56 2.62 1.14
H 0.38 3.43 -0.14

20
transition state, 42.4 kcal/mol above the reactant
C -0.45 -3.21 0.04
C 0.02 -2.06 0.47
C 2.00 -1.32 1.01
N 1.49 -0.41 0.15
C 0.19 -0.71 0.13
N -0.83 0.19 -0.12
O -1.73 -0.39 -1.06
C -0.46 1.53 -0.58
C 0.24 2.32 0.52
N -1.73 2.20 -0.85
S -1.73 3.31 -1.95
H -0.99 -3.27 -0.91
H -0.32 -4.12 0.61
H 1.61 -1.41 2.01
H 3.00 -1.70 0.83
H -2.59 -0.17 -0.69
H 0.15 1.48 -1.49
H 1.17 1.84 0.80
H -0.42 2.40 1.38
H 0.45 3.32 0.14

20
product, 21.4 kcal/mol relative to the reactant
C -0.62 -3.36 0.15
C -0.32 -2.09 0.20
C 2.23 -1.08 0.71
N 1.40 -0.45 -0.01
C 0.04 -0.83 0.07
N -0.93 0.21 -0.07
O -1.87 -0.25 -1.05
C -0.44 1.52 -0.50
C 0.28 2.23 0.64
N -1.65 2.30 -0.77
S -1.54 3.40 -1.88
H -0.72 -3.87 -0.80
H -0.80 -3.93 1.05
H 1.94 -1.84 1.43
H 3.29 -0.84 0.60
H -2.71 0.03 -0.66
H 0.19 1.45 -1.39
H 1.15 1.67 0.95
H -0.41 2.35 1.48
H 0.59 3.21 0.29

Changing bonds at start, saddle and product (Å; atoms numbered as listed): C2–C3 1.52, 2.17, 2.80